Calculated start, saddle point and product (gas phase, electronic energies; from a machine-learned potential, ±0.6 kcal/mol)

NC(=O)CCC(O)Br → Br.NC(=O)CCC=O (loss of hydrogen bromide)

Start (Å)
C -0.531 0.042 0.286
C 0.770 0.335 -0.448
C 1.927 -0.370 0.209
Br 3.602 0.091 -0.741
C -1.686 0.826 -0.304
N -2.919 0.355 0.022
O -1.530 1.814 -0.994
O 1.712 -1.738 0.173
H -0.446 0.329 1.338
H -0.750 -1.025 0.266
H 0.702 0.006 -1.484
H 0.956 1.406 -0.459
H 2.115 -0.010 1.220
H -3.041 -0.478 0.563
H -3.724 0.850 -0.313
H 2.453 -2.181 0.594

Saddle point (Å), 30.8 kcal/mol above the start
C -0.652 0.042 0.366
C 0.568 0.185 -0.552
C 1.724 -0.436 0.109
Br 4.460 -0.118 -0.106
C -1.818 0.835 -0.209
N -3.043 0.388 0.156
O -1.648 1.804 -0.918
O 2.025 -1.639 -0.182
H -0.438 0.450 1.356
H -0.920 -1.006 0.492
H 0.387 -0.286 -1.515
H 0.766 1.245 -0.701
H 2.231 0.047 0.933
H -3.166 -0.423 0.730
H -3.850 0.898 -0.156
H 2.983 -1.735 0.121

Product (Å), +7.7 kcal/mol from the start
C -0.683 0.073 0.306
C 0.297 0.122 -0.860
C 1.657 -0.309 -0.419
Br 4.918 -1.076 1.009
C -1.955 0.837 -0.023
N -3.075 0.381 0.589
O -1.957 1.801 -0.762
O 2.270 -1.239 -0.897
H -0.247 0.555 1.185
H -0.910 -0.956 0.583
H -0.032 -0.501 -1.688
H 0.357 1.157 -1.204
H 2.105 0.273 0.407
H -3.063 -0.421 1.189
H -3.935 0.879 0.446
H 3.863 -1.326 0.064

Changing bonds at start, saddle and product (Å; atoms numbered as listed): C3-Br4 1.98, 2.76, 3.64; O8-H16 0.96, 1.01, 1.86; Br4-H16 2.87, 2.20, 1.44


C=CC[C@H](Br)CC[C@H]1CO1 → Br.C=C/C=C/CCC1CO1 (loss of hydrogen bromide)

Start (Å)
C 1.585 -0.796 1.164
C 0.927 0.566 0.958
C -0.458 0.512 0.332
Br -1.683 -0.388 1.578
C 1.940 -1.470 -0.128
C 1.847 -2.918 -0.294
O 0.859 -2.056 -0.866
C -0.994 1.893 0.014
C -2.228 1.960 -0.837
C -2.837 0.938 -1.435
H 0.923 -1.445 1.738
H 2.502 -0.666 1.743
H 1.557 1.168 0.294
H 0.866 1.099 1.908
H -0.458 -0.129 -0.544
H 2.646 -0.940 -0.761
H 1.496 -3.517 0.538
H 2.482 -3.420 -1.011
H -1.165 2.434 0.948
H -0.197 2.437 -0.506
H -2.630 2.957 -0.977
H -3.712 1.104 -2.046
H -2.499 -0.083 -1.327

Saddle point (Å), 49.0 kcal/mol above the start
C 1.706 -0.701 0.993
C 1.146 0.684 0.687
C -0.188 0.694 0.045
Br -1.599 -0.425 2.193
C 2.049 -1.466 -0.252
C 1.672 -2.868 -0.420
O 0.943 -1.835 -1.092
C -1.016 1.829 0.043
C -2.180 1.941 -0.875
C -3.000 0.929 -1.161
H 0.970 -1.245 1.585
H 2.611 -0.593 1.592
H 1.796 1.200 -0.037
H 1.120 1.314 1.576
H -0.507 -0.194 -0.487
H 2.902 -1.106 -0.818
H 1.127 -3.358 0.376
H 2.252 -3.506 -1.072
H -1.412 1.256 1.049
H -0.565 2.748 0.400
H -2.353 2.922 -1.299
H -3.828 1.068 -1.838
H -2.876 -0.045 -0.706

Product (Å), +12.8 kcal/mol from the start
C 1.679 -0.270 0.984
C 1.536 1.052 0.221
C 0.252 1.140 -0.545
Br -2.154 -1.251 1.824
C 1.597 -1.473 0.092
C 1.084 -2.754 0.568
O 0.274 -1.916 -0.275
C -0.777 1.923 -0.201
C -2.064 1.956 -0.901
C -2.616 0.909 -1.524
H 0.900 -0.344 1.746
H 2.645 -0.291 1.496
H 2.382 1.155 -0.463
H 1.596 1.876 0.933
H 0.155 0.507 -1.421
H 2.284 -1.493 -0.748
H 0.731 -2.829 1.590
H 1.407 -3.675 0.103
H -1.170 -1.400 0.787
H -0.667 2.585 0.651
H -2.601 2.896 -0.881
H -3.563 1.002 -2.034
H -2.142 -0.063 -1.522

Bond lengths, start to saddle to product (Å; atoms in order): C3-Br4 1.97, 2.80, 4.14; C8-H19 1.09, 1.22, 3.49; Br4-H19 2.94, 2.04, 1.44


C=CSCC(C)(O)[SiH3] → C[C@H]1[SiH2][C@@](C)(O)CS1

Start (Å)
C 2.581 0.514 2.256
C 1.277 0.635 2.001
S 0.174 -0.724 1.973
C -1.067 -0.109 0.810
C -0.861 -0.482 -0.653
C -1.955 0.194 -1.477
O -1.037 -1.910 -0.697
Si 0.861 -0.070 -1.352
H 3.200 1.393 2.350
H 3.045 -0.453 2.388
H 0.825 1.610 1.859
H -2.018 -0.536 1.130
H -1.126 0.974 0.921
H -1.910 -0.126 -2.518
H -2.933 -0.078 -1.077
H -1.855 1.280 -1.452
H -1.016 -2.192 -1.615
H 1.932 -0.822 -0.684
H 0.801 -0.466 -2.779
H 1.121 1.384 -1.276

Saddle point (Å), 52.2 kcal/mol above the start
C 2.274 0.010 1.092
C 1.114 0.695 1.539
S -0.135 -0.224 2.340
C -1.423 -0.103 1.058
C -0.873 -0.388 -0.314
C -1.798 0.151 -1.400
O -0.757 -1.814 -0.441
Si 0.881 0.336 -0.650
H 3.215 0.543 1.028
H 2.366 -1.044 1.330
H 1.196 1.756 1.728
H -2.201 -0.824 1.310
H -1.849 0.900 1.085
H -1.381 -0.037 -2.392
H -2.764 -0.353 -1.337
H -1.955 1.224 -1.291
H -0.390 -1.996 -1.313
H 2.333 -0.244 -0.344
H 0.980 -0.327 -2.023
H 1.205 1.751 -0.899

Product (Å), -26.1 kcal/mol from the start
C 2.769 -0.090 1.166
C 1.349 0.412 0.926
S 0.169 -0.549 1.932
C -1.313 -0.066 1.007
C -1.131 -0.300 -0.495
C -2.169 0.480 -1.290
O -1.333 -1.710 -0.685
Si 0.686 0.186 -0.819
H 3.057 0.026 2.211
H 2.854 -1.144 0.907
H 1.276 1.463 1.219
H -2.141 -0.671 1.375
H -1.531 0.985 1.201
H -2.066 0.282 -2.357
H -3.174 0.185 -0.983
H -2.055 1.554 -1.136
H -0.868 -1.993 -1.474
H 3.481 0.469 0.558
H 1.377 -0.922 -1.517
H 0.803 1.417 -1.635

Changing bonds at start, saddle and product (Å; atoms numbered as listed): Si8-H18 1.47, 1.59, 3.13; C1-H18 3.29, 1.46, 1.09; C2-Si8 3.45, 2.23, 1.88